Isomers, calculated energies in kcal/mol (electronic energies, gas phase; best shapes found; ±0.6 kcal/mol)

isomer,energy
O=C1CC2=C1CSC=C2,0.0
C=C1C=CSCC1=C=O,0.1
O=C1CC2=CCSC=C12,3.8
C=C1C(=O)C/C1=C/C=S,18.6
O=C1CC2=C1[CH-][S+]=CC2,29.7
OC1=CC2=C1CSC=C2,47.9
O[C@]12C[C@]13C=CSC=C23,48.3

---

isomer,energy
O=C1CC(Cl)=NC1Cl,0.0
O=C1C=NCC1(Cl)Cl,7.7
O=C1C=NC1(Cl)CCl,24.9
O=C=C(Cl)C/N=C\Cl,28.6
O=C1[C@H](Cl)N2C[C@]12Cl,39.6
OC1=C(Cl)N2CC12Cl,62.0